Computed barriers and reaction energies (electronic energies, gas phase; relative to the pair in contact; products in contact; ±0.5 kcal/mol)

C[N:1](C)C1CS1.[NH4+:2]>>C[NH+:1](C)C1CS1.[NH3:2]
broken N2–H3; formed N1–H3
barrier 4 kcal/mol; ΔE -32 kcal/mol

* * *

C=C(C)[CH:2]1C[S:1]1.[N-]=[N+]=[N-:3]>>C=C(C)[CH:2](C[S-:1])[N:3]=[N+]=[N-]
broken S1–C2; formed C2–N3
barrier 14 kcal/mol; ΔE 0 kcal/mol

C[C:1](C1CS1)=[CH2:2].[N+](=[N-:3])=[N-:4]>>C[C@:1]1([C@H]2CS2)[CH2:2][N-:4]N=[N:3]1
formed C1–N3, C2–N4
barrier 25 kcal/mol; ΔE -3 kcal/mol

C[C:1](C1CS1)=[CH2:2].[N+](=[N-:3])=[N-:4]>>C[C@:1]1([C@H]2CS2)[CH2:2][N:3]=N[N-:4]1
formed C1–N4, C2–N3
barrier 30 kcal/mol; ΔE -3 kcal/mol

* * *

C1SC1[SH:1].[N-]=[N+]=[N-:2]>>C1SC1[S-:1].[N-]=[N+]=[NH:2]
broken S1–H3; formed H3–N2
barrier 1 kcal/mol; ΔE -2 kcal/mol

SC1[CH2:1][S:2]1.[N-]=[N+]=[N-:3]>>[N-]=[N+]=[N:3][CH2:1]C(S)[S-:2]
broken C1–S2; formed C1–N3
barrier 14 kcal/mol; ΔE -5 kcal/mol

* * *

FC1[CH2:1][S:2]1.[BH4-:3]>>FC([CH3:1])[S-:2].[BH3:3]
broken C1–S2, B3–H4; formed C1–H4
barrier 12 kcal/mol; ΔE -10 kcal/mol

F[CH:3]1[CH2:1][S:2]1.[BH4-:4]>>F[CH:3]=[CH2:1].[SH:2][BH3-:4]
broken C1–S2, S2–C3, B4–H5; formed S2–B4, S2–H5
barrier 48 kcal/mol; ΔE -27 kcal/mol